Calculated reaction energies (gas phase, no zero-point energy; products in contact; ±0.5 kcal/mol)

{
  "reactant": "CC/C=[O+]/C",
  "reactions_kcal_mol": [
    {
      "product": "C=C.C=[O+]C",
      "reaction_energy": 35,
      "type": "loss of ethylene"
    },
    {
      "product": "C=[O+]CCC",
      "reaction_energy": 13,
      "type": "[1,3] hydrogen shift"
    },
    {
      "product": "C[O+]=C(C)C",
      "reaction_energy": -11
    },
    {
      "product": "CC1C[O+]1C",
      "reaction_energy": 20
    },
    {
      "product": "C.C=C=[O+]C",
      "reaction_energy": 46,
      "type": "loss of methane"
    },
    {
      "product": "C/C=C/[OH+]C",
      "reaction_energy": 19,
      "type": "[1,3] hydrogen shift"
    },
    {
      "product": "C1=[O+]C1.CC",
      "reaction_energy": 61,
      "type": "loss of ethane"
    },
    {
      "product": "C.CCC#[O+]",
      "reaction_energy": 1,
      "type": "loss of methane"
    },
    {
      "product": "C=C[O+](C)C",
      "reaction_energy": 26,
      "type": "[1,3] shift of a group"
    }
  ]
}